Substitution at carbon: 20 computed examples (gas phase, electronic energies; relative to the pair in contact; products in contact; closed-shell steps only)

barrier, reaction energy in kcal/mol
C=C[O-].N#CCBr | C=COCC#N.[Br-] | 8 ± 1 | -29 ± 1
CS(=O)CC#N.C[S-] | C=S(C)[O-].CSC#N | 31 ± 1 | 28 ± 1
COc1ccc(CC#N)cc1.C[O-] | COCc1ccc(OC)cc1.[C-]#N | 38 ± 1 | -2 ± 1
C[S-].N#CCC(F)(F)F | CSC#N.[CH2-]C(F)(F)F | 40 ± 1 | 35 ± 1
C[S-].N#CCc1ccccc1 | CSCc1ccccc1.[C-]#N | 40 ± 1 | 7 ± 1
N#CCC1CO1.[F-] | FCC1CO1.[C-]#N | 42 ± 1 | 16 ± 1
CS(=O)CC#N.C[S-] | CSC.N#CCS[O-] | 45 ± 1 | -4 ± 1
C[S-].N#CCCl | CSC#N.[CH2-]Cl | 45 ± 1 | 41 ± 1
N#CCO.[CH2-]C#N | N#CCCO.[C-]#N | 45 ± 1 | -10 ± 1
C=CCC#N.O=N[O-] | C=CCON=O.[C-]#N | 48 ± 1 | 30 ± 1
CC(=O)OCC#N.[Br-] | CC(=O)OCBr.[C-]#N | 49 ± 1 | 38 ± 1
N#CCc1ccncc1.[Cl-] | ClCc1ccncc1.[C-]#N | 51 ± 1 | 39 ± 1
COC(=O)CC#N.[C-]#N | CC#N.N#CCC(=O)[O-] | 58 ± 1 | -35 ± 1
C=[N+]([O-])[O-].CC#CCN=[N+]=[N-] | C=[N+]([O-])OCN=[N+]=[N-].[C-]#CC | 61 ± 1 | 40 ± 1
CC(C)(C)CC#N.[Br-] | CC(C)(C)CBr.[C-]#N | 62 ± 1 | 44 ± 1
COC(=O)CC#N.[Cl-] | CCl.N#CCC(=O)[O-] | 63 ± 1 | 5 ± 1
CC#CCC#N.[Cl-] | N#CCCl.[C-]#CC | 64 ± 1 | 61 ± 1
COCC#N.[Cl-] | CCl.N#CC[O-] | 75 ± 1 | 32 ± 1
N#CCc1cccs1.[Cl-] | Clc1cccs1.[CH2-]C#N | 76 ± 1 | 62 ± 1
CC(C)CC#N.[Cl-] | CC(C)Cl.[CH2-]C#N | 92 ± 2 | 51 ± 1